Computed reactions, easiest found (gas phase, no zero-point energy; products apart; closed-shell steps only; machine-learned potential)

From C=C(CF)/C(O)=C/C
* CC1CC(CF)=C1O, ΔE = +5.8 ± 0.6 kcal/mol, Ea = 41.4 ± 0.6 kcal/mol  (ring closure (ring of 4))
* C=C(CF)C(=O)CC, ΔE = -10.7 ± 0.6 kcal/mol, Ea = 61.7 ± 0.6 kcal/mol  ([1,3] hydrogen shift)
* C=C/C(O)=C(\C)CF, ΔE = +0.1 ± 0.6 kcal/mol, Ea = 73.0 ± 0.6 kcal/mol  ([1,5] hydrogen shift)
From C[C@@H]1SS[C@@H]1N
* CC1C(N)S1=S, ΔE = +7.5 ± 0.4 kcal/mol, Ea = 26.1 ± 0.4 kcal/mol  ([1,2] shift of a group)
* CC=S.NC=S, ΔE = +15.3 ± 0.5 kcal/mol, Ea = 51.8 ± 0.5 kcal/mol  (retro-[2+2] cycloaddition)
* C[C@@H]1S[C@@H]1SN, ΔE = +11.7 ± 0.5 kcal/mol, Ea = 62.7 ± 0.4 kcal/mol
From CON(CN)C(C)(Cl)OC
* CO.COC(C)(Cl)/N=C/N, ΔE = -33.8 ± 0.7 kcal/mol, Ea = 60.5 ± 2.1 kcal/mol  (loss of methanol)
* C=C(Cl)N(CN)OC.CO, ΔE = +23.7 ± 0.7 kcal/mol, Ea = 61.5 ± 0.7 kcal/mol  (loss of methanol)
* C=N.CONC(C)(Cl)OC, ΔE = +20.7 ± 0.7 kcal/mol, Ea = 63.8 ± 0.7 kcal/mol
* CO.COC(C)(Cl)/N=C\N, ΔE = -32.5 ± 0.7 kcal/mol, Ea = 65.8 ± 0.7 kcal/mol  (loss of methanol)
From CC(F)(S)C#CCC1(C)CC1
* CC(=S)C#CCC1(C)CC1.F, ΔE = +5.8 ± 0.8 kcal/mol, Ea = 43.9 ± 0.8 kcal/mol  (loss of hydrogen fluoride)
* C=C(S)C#CCC1(C)CC1.F, ΔE = +10.6 ± 0.8 kcal/mol, Ea = 55.8 ± 0.8 kcal/mol  (loss of hydrogen fluoride)
* CC1(C/C=C2/SC2(C)F)CC1, ΔE = -9.5 ± 0.8 kcal/mol, Ea = 59.5 ± 0.8 kcal/mol
* CC(S)=C=C=CC1(C)CC1.F, ΔE = +14.8 ± 0.8 kcal/mol, Ea = 64.0 ± 0.8 kcal/mol  (loss of hydrogen fluoride)
* C=C1CC1.C=C=CC(C)(F)S, ΔE = +36.5 ± 0.8 kcal/mol, Ea = 69.1 ± 0.8 kcal/mol
* C=C=CC(C)(F)S.CC1=CC1, ΔE = +47.9 ± 0.8 kcal/mol, Ea = 72.9 ± 0.8 kcal/mol
From FOC1CC=CC1
* C1=C[C@@H]2O[C@@H]2C1.F, ΔE = -48.9 ± 0.5 kcal/mol, Ea = 39.8 ± 0.5 kcal/mol  (loss of hydrogen fluoride)
* C=CC(F)CC=O, ΔE = -65.2 ± 0.5 kcal/mol, Ea = 40.2 ± 2.1 kcal/mol
* F.O=C1CC=CC1, ΔE = -76.5 ± 0.5 kcal/mol, Ea = 41.2 ± 0.5 kcal/mol  (loss of hydrogen fluoride)
* FC1CC=CCO1, ΔE = -75.1 ± 0.5 kcal/mol, Ea = 41.6 ± 0.6 kcal/mol
From C/C=C(/C=O)CC(C)=C=NO
* C[C@@H]1/C(=N\O)[C@]2(C)C[C@]12C=O, ΔE = -4.5 ± 0.8 kcal/mol, Ea = 29.8 ± 0.8 kcal/mol
* C=C1C/C(=C\C)C(O)/C1=N/O, ΔE = -17.0 ± 0.8 kcal/mol, Ea = 50.8 ± 0.8 kcal/mol
From NC1=C(F)C(O)CCO1
* C=C.NC(=O)/C(F)=C/O, ΔE = +11.1 ± 0.6 kcal/mol, Ea = 46.4 ± 0.6 kcal/mol  (retro-[4+2] cycloaddition)
* N[C@@]12OCC[C@@H](O1)[C@@H]2F, ΔE = +7.1 ± 0.6 kcal/mol, Ea = 56.4 ± 0.6 kcal/mol
* N/C(=C\F)OCCC=O, ΔE = +17.1 ± 0.6 kcal/mol, Ea = 64.4 ± 0.7 kcal/mol
* C=C[C@@H](O)[C@H](F)C(N)=O, ΔE = -11.4 ± 0.6 kcal/mol, Ea = 64.7 ± 0.7 kcal/mol
* [NH-]C1=C(F)C(O)CC[OH+]1, ΔE = +61.5 ± 0.6 kcal/mol, Ea = 66.3 ± 0.6 kcal/mol  ([1,3] hydrogen shift)
* N[C@@H]1OCC[C@H]2O[C@@]12F, ΔE = +11.6 ± 0.6 kcal/mol, Ea = 87.6 ± 0.7 kcal/mol
* F.N=C1C=C(O)CCO1, ΔE = -2.6 ± 0.6 kcal/mol, Ea = 90.8 ± 0.6 kcal/mol  (loss of hydrogen fluoride)
* CCO/C(N)=C(/F)C=O, ΔE = +9.8 ± 0.6 kcal/mol, Ea = 98.3 ± 0.6 kcal/mol
From CC1CC(S)[S+]1[BH2-]CONCBr
* CC(CC=[SH+])S[BH2-]CONCBr, ΔE = +31.7 ± 0.8 kcal/mol, Ea = 44.6 ± 0.9 kcal/mol  (ring opening)
* CCCC(S)SBCONCBr, ΔE = -23.1 ± 0.8 kcal/mol, Ea = 56.8 ± 0.9 kcal/mol
From SC1CCCP1
* C1CC2S[PH2]2C1, ΔE = +26.5 ± 0.4 kcal/mol, Ea = 37.5 ± 0.4 kcal/mol
* C1=PCCC1.S, ΔE = +17.4 ± 0.4 kcal/mol, Ea = 57.1 ± 0.5 kcal/mol  (loss of hydrogen sulfide)
* C1=CPCC1.S, ΔE = +19.1 ± 0.4 kcal/mol, Ea = 71.9 ± 2.0 kcal/mol  (loss of hydrogen sulfide)
* CCCC1PS1, ΔE = -0.4 ± 0.4 kcal/mol, Ea = 73.6 ± 0.4 kcal/mol
* CCCPC=S, ΔE = +16.1 ± 0.4 kcal/mol, Ea = 78.9 ± 0.4 kcal/mol
* SC1CCPC1, ΔE = -0.8 ± 0.4 kcal/mol, Ea = 89.2 ± 0.4 kcal/mol
From C[C@@H]1[C@@H](CCCl)N1N
* C=C[C@@H]1[C@@H](C)N1N.Cl, ΔE = +19.5 ± 0.6 kcal/mol, Ea = 61.8 ± 0.6 kcal/mol  (loss of hydrogen chloride)
* CC1=NC1CCCl.N, ΔE = -4.3 ± 0.6 kcal/mol, Ea = 65.1 ± 2.1 kcal/mol  (loss of ammonia)
From C/C=C(\F)C(CNC)OC
* C=O.CC/C(F)=C/CNC, ΔE = +11.0 ± 0.7 kcal/mol, Ea = 52.5 ± 0.7 kcal/mol  (loss of formaldehyde)
* C=NC.CC/C(F)=C\OC, ΔE = +23.4 ± 0.7 kcal/mol, Ea = 60.1 ± 0.7 kcal/mol
* CC=C=C(CNC)OC.F, ΔE = +24.7 ± 0.7 kcal/mol, Ea = 75.9 ± 0.7 kcal/mol  (loss of hydrogen fluoride)
* COC(CN)C(F)=C(C)C, ΔE = -7.4 ± 0.7 kcal/mol, Ea = 105.5 ± 0.7 kcal/mol
From CCC1NCCC(=O)N1CN
* CCCN(CN)C(=O)CC=N, ΔE = +14.5 ± 0.8 kcal/mol, Ea = 86.8 ± 2.1 kcal/mol
* CCNC(CC)N1CNC1=O, ΔE = +15.8 ± 0.8 kcal/mol, Ea = 104.3 ± 0.8 kcal/mol